Lowest calculated barriers found (gas phase, no zero-point energy; reactants and products apart; closed-shell steps only)

reactant: CC1=C2N(N)N2O1
product: CC1=C(N=[NH2+])[N-]O1
barrier: 0.9 ± 0.5 kcal/mol
reaction energy: -54.3 ± 0.5 kcal/mol

---

reactant: CC1(C=O)CSCN1
product: C=NC(C)(C=O)CS
barrier: 51.9 ± 0.6 kcal/mol
reaction energy: 17.2 ± 0.6 kcal/mol

reactant: CC1(C=O)CSCN1
product: C[C@]12CSCN1[C@@H]2O
barrier: 58.4 ± 0.6 kcal/mol
reaction energy: 17.9 ± 0.6 kcal/mol

reactant: CC1(C=O)CSCN1
product: C/C(=C/O)CSC=N
barrier: 64.8 ± 0.6 kcal/mol
reaction energy: 14.5 ± 0.6 kcal/mol

reactant: CC1(C=O)CSCN1
product: C=O.CC1=CSCN1
barrier: 76.7 ± 0.6 kcal/mol
reaction energy: 28.8 ± 0.6 kcal/mol

reactant: CC1(C=O)CSCN1
product: C=C1CSCN1.C=O
barrier: 84.6 ± 0.6 kcal/mol
reaction energy: 31.2 ± 0.6 kcal/mol

reactant: CC1(C=O)CSCN1
product: CSC/N=C(/C)C=O
barrier: 99.2 ± 0.6 kcal/mol
reaction energy: 19.0 ± 0.6 kcal/mol

---

reactant: CC1(CS)NCCOC1=O
product: C=S.CC1=C(O)OCCN1
barrier: 46.0 ± 0.7 kcal/mol
reaction energy: 46.9 ± 0.7 kcal/mol

reactant: CC1(CS)NCCOC1=O
product: CC1(NCCO)CSC1=O
barrier: 46.7 ± 0.7 kcal/mol
reaction energy: 8.9 ± 0.7 kcal/mol

reactant: CC1(CS)NCCOC1=O
product: C=CNC(C)(CS)C(=O)O
barrier: 70.3 ± 0.7 kcal/mol
reaction energy: 2.5 ± 0.7 kcal/mol

reactant: CC1(CS)NCCOC1=O
product: CC1=NCCOC1=O.CS
barrier: 72.8 ± 0.8 kcal/mol
reaction energy: 14.8 ± 0.7 kcal/mol

reactant: CC1(CS)NCCOC1=O
product: CC1(CS)[NH2+]C[CH-]OC1=O
barrier: 74.9 ± 0.7 kcal/mol
reaction energy: 66.7 ± 0.7 kcal/mol

reactant: CC1(CS)NCCOC1=O
product: CC(C=O)(CS)NCC=O
barrier: 77.2 ± 0.7 kcal/mol
reaction energy: 21.4 ± 0.7 kcal/mol

reactant: CC1(CS)NCCOC1=O
product: C=C(CS)C(=O)OCCN
barrier: 85.4 ± 0.7 kcal/mol
reaction energy: 10.2 ± 0.7 kcal/mol

---

reactant: CC(C)C(=N)C(O)O
product: CC(C)[C@]1(N)O[C@H]1O
barrier: 32.5 ± 0.6 kcal/mol
reaction energy: 13.0 ± 0.6 kcal/mol

reactant: CC(C)C(=N)C(O)O
product: CC(C)C(=N)C=O.O
barrier: 44.0 ± 0.6 kcal/mol
reaction energy: 11.8 ± 0.6 kcal/mol

reactant: CC(C)C(=N)C(O)O
product: CC(C)=C(N)C(O)O
barrier: 74.4 ± 0.6 kcal/mol
reaction energy: 2.9 ± 0.6 kcal/mol

reactant: CC(C)C(=N)C(O)O
product: C[C@H]1C[C@]1(N)C(O)O
barrier: 76.0 ± 0.6 kcal/mol
reaction energy: 11.5 ± 0.6 kcal/mol

---

reactant: C=C1N[SiH]1C.FCC#CNS
product: CC(=N)[SiH](C)C(=C=NS)CF
barrier: 15.4 ± 0.8 kcal/mol
reaction energy: -59.2 ± 0.8 kcal/mol

reactant: C=C1N[SiH]1C.FCC#CNS
product: C[Si@H]1N[C@@]1(C)C(=C=NS)CF
barrier: 21.0 ± 0.8 kcal/mol
reaction energy: -46.1 ± 0.8 kcal/mol

reactant: C=C1N[SiH]1C.FCC#CNS
product: C[Si@H]1N[C@@H]1CC(=C=CF)NS
barrier: 26.8 ± 0.8 kcal/mol
reaction energy: -32.1 ± 0.8 kcal/mol

---

reactant: C=C(P)CCCC#N
product: N#CCCCC1CP1
barrier: 54.3 ± 2.1 kcal/mol
reaction energy: -4.5 ± 0.6 kcal/mol

reactant: C=C(P)CCCC#N
product: C[C@]1(P)CC[C@H]1C#N
barrier: 59.5 ± 2.1 kcal/mol
reaction energy: 1.9 ± 0.6 kcal/mol

reactant: C=C(P)CCCC#N
product: CC(=P)CCCC#N
barrier: 67.0 ± 0.6 kcal/mol
reaction energy: -3.3 ± 0.6 kcal/mol

---

reactant: CN/C=C(\NC)C(C)O
product: C/N=C/[C-]([NH2+]C)C(C)O
barrier: 35.6 ± 0.6 kcal/mol
reaction energy: 29.6 ± 0.6 kcal/mol

reactant: CN/C=C(\NC)C(C)O
product: C=C/C(=C/NC)NC.O
barrier: 61.5 ± 0.6 kcal/mol
reaction energy: 10.9 ± 0.6 kcal/mol

reactant: CN/C=C(\NC)C(C)O
product: CC=O.CN/C=C\NC
barrier: 63.6 ± 0.6 kcal/mol
reaction energy: 17.5 ± 0.6 kcal/mol

---

reactant: CCNC(O)S.CON=C=C=O
product: CCNC(O)SC([O-])=C=[NH+]OC
barrier: 15.1 ± 0.9 kcal/mol
reaction energy: -18.3 ± 0.8 kcal/mol

reactant: CCNC(O)S.CON=C=C=O
product: CCN(C(=O)/C=N/OC)C(O)S
barrier: 18.2 ± 0.9 kcal/mol
reaction energy: -59.5 ± 0.8 kcal/mol

---

reactant: CN1OC(=O)C1CN
product: C/N=C/CN.O=C=O
barrier: 31.3 ± 0.6 kcal/mol
reaction energy: -46.6 ± 0.6 kcal/mol

reactant: CN1OC(=O)C1CN
product: C/N=C\CN.O=C=O
barrier: 34.5 ± 0.6 kcal/mol
reaction energy: -41.7 ± 0.6 kcal/mol

reactant: CN1OC(=O)C1CN
product: C=N.CN1C=C(O)O1
barrier: 58.5 ± 0.6 kcal/mol
reaction energy: 59.2 ± 0.6 kcal/mol

reactant: CN1OC(=O)C1CN
product: CN(O)C(=C=O)CN
barrier: 85.5 ± 0.6 kcal/mol
reaction energy: 22.8 ± 0.6 kcal/mol

---

reactant: CN/C=C1\OC=C(C)NC1C
product: CC(=N)C=O.CC=C=CNC
barrier: 71.4 ± 0.8 kcal/mol
reaction energy: 34.5 ± 0.8 kcal/mol

reactant: CN/C=C1\OC=C(C)NC1C
product: CN/[C-]=C1\OC=C(C)[NH2+]C1C
barrier: 78.7 ± 0.8 kcal/mol
reaction energy: 74.2 ± 0.8 kcal/mol

---

reactant: CCN(C)C(NC)=C(C)C
product: CC[NH+](C)C([N-]C)=C(C)C
barrier: 49.2 ± 0.7 kcal/mol
reaction energy: 37.9 ± 0.7 kcal/mol

reactant: CCN(C)C(NC)=C(C)C
product: C/N=C(\NC)C(C)C.C=C
barrier: 51.7 ± 0.7 kcal/mol
reaction energy: 11.6 ± 0.7 kcal/mol

reactant: CCN(C)C(NC)=C(C)C
product: C=N.CCN(C)C=C(C)C
barrier: 86.9 ± 2.1 kcal/mol
reaction energy: 19.1 ± 0.7 kcal/mol

---

reactant: CCC(C)(CC)N(C)C(O)S
product: CCC(C)(CC)N(C)C=O.S
barrier: 16.5 ± 0.8 kcal/mol
reaction energy: -9.4 ± 0.8 kcal/mol

reactant: CCC(C)(CC)N(C)C(O)S
product: C/C=C(\C)N(C)C(O)S.CC
barrier: 101.4 ± 2.2 kcal/mol
reaction energy: 18.1 ± 0.8 kcal/mol